Isomers by computed energy, kcal/mol (electronic energies, gas phase; best shapes found; from a machine-learned potential, ±0.5 kcal/mol)

C/C=C(\C#N)CC  0.0
CCC1(C#N)CC1  9.1
C=CC(=C=N)CC  27.7
C/C=C1\[C]NCC1  39.5

---

CC(=O)C(Br)=C=CO  0.0
C=C(O)C(Br)=C=CO  9.9
CC1(O)C(Br)=C1C=O  20.3

---

C[SiH2]C(C)C(N)=C=S  0.0
C[SiH2]C(C)C#CSN  14.2
C[C@@H]1/C(=C\SN)[Si@H]1C  16.7
C[SiH2]C(C)C1=CS1=N  45.8

---

C=CCSC=O  0.0
C=CCOC=S  11.7
C1O[C@@H]2SC[C@H]12  23.4
S=CC1COC1  27.5
[S-]CC1C=[O+]C1  72.0